Isomers by computed energy, kJ/mol (electronic energies, gas phase; best shapes found; ±3 kJ/mol)

CC1CCC(C)(C)[SiH2]N1 < CC[C@@H]1CC(C)(C)[Si@H]1N < C/C=C/CC(C)(C)[SiH2]N
0, 21, 52

C=C(C#N)C(N)CN < C=NC1C=C(N)CN1 < CN=C=C=C(N)CN < C=NC#CC(N)CN < CN=C=C1[C@@H](N)[C@@H]1N < NC1[C-]=C=NC[NH2+]C1 < NCC1[C-]=C=NC[NH2+]1
0, 40, 136, 177, 206, 338, 377

CC1=C(N)C=NC1=O < C/C(C=O)=C(\N)C#N < C/C(=C/O)C(=N)C#N < CC1=COC(=N)C1=N
0, 10, 25, 27

C=C/C(=C\C)C(N)CC < C=CC/C=C/C(N)CC < CC[C@@H](N)C1=CC[C@@H]1C < C[C@H]1CC[C@]12CC[C@H]2N < CC[C@@H](N)[C@@H]1[C@@H]2C[C@]12C
0, 17, 30, 33, 119

O=C1CNC12CCOC2 < C=CC1(CO)NCC1=O < C[C@@H]1OC[C@@]12NCC2=O
0, 29, 63

CCNC(=O)SON=C=O < CCNC(=S)OC(=O)N=O < CC/N=C(/S)OC(=O)N=O
0, 22, 77